Calculated reaction path (electronic energies, gas phase; ±2 kJ/mol)

CCN1COC1O → C=O.CC/N=C\O (retro-[2+2] cycloaddition)

16
reactant, positions in Å
C -0.2 -0.2 2.0
C -0.6 0.5 0.8
N 0.4 0.5 -0.2
C 0.2 1.2 -1.5
O 0.7 0.1 -2.2
C 0.7 -0.7 -1.0
O -0.4 -1.6 -0.9
H 0.0 -1.3 1.8
H 0.7 0.2 2.5
H -1.0 -0.2 2.8
H -0.8 1.6 1.1
H -1.5 0.1 0.4
H -0.8 1.4 -1.7
H 0.8 2.1 -1.6
H 1.6 -1.2 -0.8
H -0.1 -2.4 -1.4

16
transition state, 143 kJ/mol above the reactant
C -0.4 -0.1 2.0
C -0.8 0.4 0.7
N 0.3 0.3 -0.3
C 0.4 1.3 -1.4
O 0.6 0.5 -2.5
C 0.7 -0.8 -0.9
O -0.0 -1.9 -0.5
H -0.1 -1.2 2.0
H 0.5 0.4 2.4
H -1.2 -0.0 2.7
H -1.0 1.5 0.7
H -1.7 -0.1 0.3
H -0.6 1.8 -1.4
H 1.2 2.0 -1.3
H 1.6 -0.9 -1.4
H 0.4 -2.7 -0.9

16
product, -8 kJ/mol relative to the reactant
C -0.1 -0.2 2.2
C -1.0 0.1 1.0
N -0.2 0.2 -0.2
C 0.9 1.8 -2.1
O 1.4 1.0 -2.9
C 0.0 -0.9 -0.8
O -0.4 -2.1 -0.4
H 0.4 -1.1 2.1
H 0.7 0.6 2.2
H -0.6 -0.1 3.1
H -1.5 1.0 1.1
H -1.8 -0.7 1.0
H -0.1 2.2 -2.2
H 1.5 2.2 -1.2
H 0.6 -0.9 -1.8
H -0.1 -2.8 -1.0

Changing bonds at start, saddle and product (Å; atoms numbered as listed): N3–C4 1.46, 1.50, 2.75; O5–C6 1.42, 2.06, 3.11


N[C@@H]1CC[C@H]1C1CC1 → N=CCCCC1CC1

21
reactant, positions in Å
C 1.8 1.2 0.7
C 0.5 0.8 1.5
C 0.1 -0.0 0.3
C 1.0 0.9 -0.5
C -1.4 -0.1 -0.0
C -1.8 -1.2 -1.0
C -2.2 -1.3 0.5
N 1.8 0.4 -1.7
H 2.1 2.3 0.8
H 2.6 0.5 0.9
H 0.7 0.3 2.5
H -0.2 1.7 1.7
H 0.5 -1.0 0.4
H 0.4 1.7 -0.9
H -1.9 0.8 -0.1
H -1.0 -1.9 -1.3
H -2.6 -1.0 -1.7
H -1.6 -2.1 1.1
H -3.2 -1.1 0.8
H 1.1 0.2 -2.4
H 2.2 -0.5 -1.4

21
transition state, 253 kJ/mol above the reactant
C 1.7 1.4 0.4
C 0.4 0.9 1.1
C -0.1 -0.3 0.6
C 1.5 1.7 -1.1
C -1.6 -0.6 0.4
C -2.0 -1.7 -0.5
C -2.2 -1.8 1.0
N 2.1 0.8 -2.0
H 2.1 2.3 0.9
H 2.4 0.6 0.5
H 0.7 0.9 2.2
H -0.3 1.7 1.1
H 0.5 -1.2 0.5
H 1.2 2.7 -1.4
H -2.2 0.3 0.4
H -1.3 -2.2 -1.0
H -2.9 -1.5 -1.1
H -1.6 -2.5 1.5
H -3.2 -1.7 1.4
H 1.8 1.0 -2.9
H 2.0 -0.2 -1.8

21
product, -26 kJ/mol relative to the reactant
C 1.7 1.4 0.3
C 0.3 0.9 0.7
C -0.2 -0.3 -0.2
C 1.7 2.0 -1.0
C -1.5 -0.8 0.1
C -1.9 -2.2 -0.1
C -1.7 -1.7 1.3
N 2.5 1.6 -2.0
H 2.0 2.1 1.1
H 2.4 0.5 0.3
H 0.3 0.5 1.7
H -0.4 1.7 0.6
H 0.5 -1.1 -0.1
H 1.0 2.9 -1.2
H -2.3 -0.1 0.0
H -1.1 -2.9 -0.5
H -2.9 -2.5 -0.4
H -0.8 -2.0 1.8
H -2.6 -1.6 1.9
H 2.4 2.2 -2.8
H -0.1 0.0 -1.3

Bond lengths, start to saddle to product (Å; atoms in order): C3–C4 1.55, 3.05, 3.10; N8–H21 1.01, 1.01, 3.17; C3–H21 2.81, 3.23, 1.09